Addition, calculated (electronic energies, gas phase; relative to separate molecules; closed-shell steps only)

(barrier, reaction energy; kJ/mol)
C=N/C(C)=C\Br.O=C1O[SiH2]1 → C/N=C(/C)[C@@H](Br)[Si@@H]1OC1=O: 64 ± 3, -143 ± 3
C=CC=C.O=[N+]([O-])O → C=CC(C)O[N+](=O)[O-]: 116 ± 2, -65 ± 2
C=C/C=C/C(=C)C.NN → C=C(C)C/C=C\CNN: 147 ± 3, -39 ± 3
Br.C/C=C\C#N → CC(Br)C=C=N: 151 ± 2, 29 ± 2
C=C(C)N.C=CC=C → C=C(C)NC/C=C\C: 165 ± 3, -67 ± 2
C=C(C)/C=C/C.C=CO → C=C(/C=C/C)CC(C)O: 170 ± 2, -99 ± 2
C/C=C\SC.C=CC=C → C=C[C@@H](C)[C@@H](C=C)SC: 172 ± 9, -74 ± 3
C=C/C=C/NC(C)=O.Cl → C/C(O)=[NH+]/[CH-]/C=C/CCl: 184 ± 3, 159 ± 3
C/C=C/c1ccco1.CNC → CC(Cc1ccco1)N(C)C: 184 ± 3, -66 ± 3
C=C/C=C/CCl.NN → NNCC/C=C/CCl: 187 ± 2, -67 ± 2
C=CC=C.CNC → C=CC(C)N(C)C: 205 ± 2, -73 ± 2
C=C(C)CN.O=CO → C/C(=C/N)COCO: 211 ± 2, 19 ± 2
C=C/C=C\CCl.c1cc[nH]c1 → CC(/C=C\CCl)n1cccc1: 236 ± 3, -74 ± 3
C=C(C)/C=C/C.CO → CC/C=C(/C)COC: 241 ± 2, -42 ± 1
C=C/C=C\Br.Oc1ccccc1 → C=CCC(Br)Oc1ccccc1: 256 ± 4, -59 ± 4